Computed reactions, easiest found (gas phase, electronic energies; products apart; closed-shell steps only; from a machine-learned potential)

OPCCl

| product | barrier (kcal/mol) | reaction energy (kcal/mol) | kind |
|---|---|---|---|
| CP(O)Cl | 55.7 ± 0.3 | -28.4 ± 0.3 |  |
| C=PO.Cl | 59.0 ± 0.3 | 12.9 ± 0.3 | loss of hydrogen chloride |
| O.P=CCl | 66.1 ± 0.3 | 33.3 ± 0.3 | loss of water |
| O=PCCl.[H][H] | 73.2 ± 0.3 | 30.6 ± 0.3 | loss of hydrogen |
| C1OP1.Cl | 74.5 ± 0.3 | 34.2 ± 0.3 | loss of hydrogen chloride |
| CCl.O=P | 77.8 ± 0.3 | 26.9 ± 0.3 | loss of chloromethane |

CPC(C)=O

| product | barrier (kcal/mol) | reaction energy (kcal/mol) | kind |
|---|---|---|---|
| C/P=C(\C)O | 49.5 ± 0.4 | 8.6 ± 0.3 | [1,3] hydrogen shift |
| CC1OP1C | 64.6 ± 2.0 | 4.7 ± 0.3 |  |
| CPC.[C-]#[O+] | 70.9 ± 0.3 | 3.6 ± 0.4 | loss of carbon monoxide |
| C.CP=C=O | 76.5 ± 0.4 | 13.4 ± 0.3 | loss of methane |
| COC(C)=P | 80.4 ± 0.4 | 19.2 ± 0.4 | [1,3] shift of a group |

NCPc1ccccc1

| product | barrier (kcal/mol) | reaction energy (kcal/mol) | kind |
|---|---|---|---|
| [NH3+]CP=c1cccc[cH-]1 | 45.2 ± 0.6 | 36.3 ± 0.6 | [1,3] hydrogen shift |
| C=N.Pc1ccccc1 | 57.1 ± 0.6 | 25.2 ± 0.6 |  |
| NC/P=C1\C=CC=CC1 | 71.9 ± 0.7 | 30.6 ± 0.6 | [1,3] hydrogen shift |

CC(=O)CCP

| product | barrier (kcal/mol) | reaction energy (kcal/mol) | kind |
|---|---|---|---|
| C=C(C)O.C=P | 50.2 ± 0.4 | 35.0 ± 0.4 |  |
| C/C(O)=C\CP | 68.7 ± 0.4 | 11.1 ± 0.4 | [1,3] hydrogen shift |
| C=C(O)CCP | 69.3 ± 0.4 | 11.4 ± 0.4 | [1,3] hydrogen shift |
| CC1CCPO1 | 69.5 ± 0.4 | -14.3 ± 0.4 |  |
| CC1(O)CCP1 | 73.6 ± 0.4 | 9.9 ± 0.4 |  |
| C.O=C1CCP1 | 84.1 ± 0.4 | 17.9 ± 0.4 | loss of methane |

CPc1ccc(C#N)cc1

| product | barrier (kcal/mol) | reaction energy (kcal/mol) | kind |
|---|---|---|---|
| C/P=C1/C=CC(C#N)=CC1 | 77.1 ± 0.8 | 26.3 ± 0.7 | [1,3] hydrogen shift |

c1coc(PCC2CCC2)c1

| product | barrier (kcal/mol) | reaction energy (kcal/mol) | kind |
|---|---|---|---|
| C=C.C=CCPc1ccco1 | 70.5 ± 2.1 | 22.3 ± 0.8 | retro-[2+2] cycloaddition |
| C1=C[C@@H]2O[C@@H]1PC[C@@H]1CC[C@@H]12 | 87.2 ± 0.8 | 47.5 ± 0.8 |  |
| CCC/C=C/Pc1ccco1 | 93.5 ± 0.8 | -5.2 ± 0.8 |  |

COCPC[Si](C)(C)C

| product | barrier (kcal/mol) | reaction energy (kcal/mol) | kind |
|---|---|---|---|
| C=PC[Si](C)(C)C.CO | 57.2 ± 0.6 | 15.5 ± 0.6 | loss of methanol |
| C=PCOC.C[SiH](C)C | 74.9 ± 0.7 | 35.9 ± 0.6 |  |
| C.C=[Si](C)CPCOC | 96.6 ± 0.6 | 54.5 ± 0.6 | loss of methane |

CPC(=O)O

| product | barrier (kcal/mol) | reaction energy (kcal/mol) | kind |
|---|---|---|---|
| CP.O=C=O | 48.9 ± 0.4 | -5.0 ± 0.3 | loss of carbon dioxide |
| CP=C(O)O | 55.5 ± 0.4 | 20.5 ± 0.4 | [1,3] hydrogen shift |
| CPO.[C-]#[O+] | 59.2 ± 0.4 | 6.2 ± 0.3 | loss of carbon monoxide |
| CP=C=O.O | 61.4 ± 0.4 | 23.4 ± 0.3 | loss of water |
| OC1(O)CP1 | 75.4 ± 0.3 | 30.4 ± 0.4 |  |